Calculated reactions (electronic energies, gas phase; relative to separate molecules; ±0.9 kcal/mol)

C=C1C=CON1.FCC1=C2NC12
  FCC1=CNC1Cc1ccon1   barrier -2.9 kcal/mol

C=CC(F)(S)Cl.C=CP(F)C=O
  C=C[C@](F)(Cl)S[C@@H](C)P(F)C=O   barrier 42.8 kcal/mol
  C=CP(F)C(=O)CCC(F)(S)Cl   barrier 44.6 kcal/mol
  O=CP(F)[C@@H]1C[C@@H]([C@](F)(S)Cl)C1   barrier 62.2 kcal/mol